Isomers, calculated energies in kcal/mol (electronic energies, gas phase; best shapes found; from a machine-learned potential, ±0.7 kcal/mol)

isomer,energy
CCC1=C(C=O)SNC(C)O1,0.0
CC1NS/C(=C/O)C2(CC2)O1,24.0
C=CO/C(CC)=C(/C=O)SN,28.1

---

isomer,energy
C=C/N=C(C=O)\C(N)=C/C,0.0
C=CNC(C=O)C(=N)C=C,2.0
C=C/N=C(/CO)C(=N)C=C,7.7
C=C/N=C(\CO)C(=N)C=C,8.4
C=C/N=C1/COC1(N)C=C,18.6
C=C=C(N)OC/C=N/C=C,35.7
C=C[C@@]12N[C@]1(/N=C\C)CO2,38.3